Calculated reactions (gas phase, no zero-point energy; relative to separate molecules; closed-shell steps only; machine-learned potential)

{"reactant": "C[C@@H]1C=N[C@H](C)SC1", "reactions_kj_mol": [{"product": "C/C=C/N=C/C.C=S", "barrier": 210, "error": 3, "type": "retro-[4+2] cycloaddition"}, {"product": "C/C=N/C=C(/C)CS", "barrier": 276, "error": 3}, {"product": "C/C=N/CC(C)C=S", "barrier": 278, "error": 2}, {"product": "C=CSCC(C)C=N", "barrier": 294, "error": 3}, {"product": "CC(=S)/N=C\\C(C)C", "barrier": 337, "error": 9}, {"product": "CC1N=CC(C)(C)S1", "barrier": 377, "error": 9}]}

---

{"reactant": "NCC(N)SC(=O)C(=O)O", "reactions_kj_mol": [{"product": "N=CCN.O=C(O)C(O)=S", "barrier": 95, "error": 3}]}

---

{"reactant": "C=NC1(Br)CO1", "reactions_kj_mol": [{"product": "BrC/N=C1\\CO1", "barrier": 151, "error": 2, "type": "[1,3] shift of a group"}, {"product": "BrC1=NCOC1", "barrier": 152, "error": 2, "type": "[1,3] shift of a group"}, {"product": "C=NC(=O)CBr", "barrier": 162, "error": 2}, {"product": "BrC1=NCCO1", "barrier": 223, "error": 2, "type": "[1,3] shift of a group"}]}

---

{"reactant": "C=C(CS)NS/C(C)=N/CN", "reactions_kj_mol": [{"product": "C/C(=N\\CN)SNC1(C)CS1", "barrier": 155, "error": 3}, {"product": "C=C(CS)NSC(=C)[N-]C[NH3+]", "barrier": 165, "error": 3, "type": "[1,5] hydrogen shift"}, {"product": "CC(=S)N(CN)CC(=N)CS", "barrier": 174, "error": 3, "type": "[3,3] sigmatropic shift"}, {"product": "CC1(NCN)C/C(=C/S)NS1", "barrier": 197, "error": 3}]}

---

{"reactant": "CC(=N)SN(C)C", "reactions_kj_mol": [{"product": "C=NC.CC(N)=S", "barrier": 207, "error": 2}, {"product": "C.CN(C)SC#N", "barrier": 427, "error": 2, "type": "loss of methane"}, {"product": "CN1CC(C)(N)S1", "barrier": 445, "error": 2}]}

---

{"reactant": "CCN=N.FOC(=S)N1NO1", "reactions_kj_mol": [{"product": "C/C=N\\NSC(OF)N1NO1", "barrier": 142, "error": 3, "type": "addition"}]}

---

{"reactant": "CC[C@@H](N)[C@]1(C)CCO1", "reactions_kj_mol": [{"product": "C=C(CCO)C(N)CC", "barrier": 250, "error": 3}, {"product": "C=C(C)C(N)CC.C=O", "barrier": 252, "error": 3, "type": "retro-[2+2] cycloaddition"}, {"product": "C=C.CCC(N)C(C)=O", "barrier": 266, "error": 3, "type": "retro-[2+2] cycloaddition"}, {"product": "CC[C@@H](N)[C@]1(C)[CH-]C[OH+]1", "barrier": 387, "error": 3, "type": "hydrogen shift"}, {"product": "CC.CC1(C=N)CCO1", "barrier": 445, "error": 3, "type": "loss of ethane"}]}

---

{"reactant": "CC(C)=NC(CN)OC#CBr", "reactions_kj_mol": [{"product": "CC(C)(/N=C/CN)C(Br)=C=O", "barrier": 61, "error": 3, "type": "[3,3] sigmatropic shift"}, {"product": "CC(C)(/N=C\\CN)C(Br)=C=O", "barrier": 96, "error": 3, "type": "[3,3] sigmatropic shift"}]}